Loss of hydrogen cyanide: 10 computed examples (electronic energies, gas phase; products apart; closed-shell steps only)

(barrier, reaction energy; kJ/mol)
[C-]#[N+]N/C=C(\C)[SiH3] | C#N.CC(=[SiH2])C=N | 209 ± 2 | -47 ± 2
CC(F)C/C=C/OC=N | C#N.CC(F)CCC=O | 163 ± 3 | -2 ± 3
[C-]#[N+]N/C=C(\C)[SiH3] | C#N.C=C([SiH3])C=N | 142 ± 2 | -116 ± 2
C=CC(C)(C)N=C | C#N.CC=C(C)C | 176 ± 2 | -3 ± 2
C=NO/C(=N\C(C)C)OC | C#N.COC(=O)NC(C)C | 113 ± 3 | -226 ± 3
COC(=S)C(C=N)C(C)=O | C#N.COC(=S)/C=C(\C)O | 148 ± 3 | +56 ± 3
C/C(=C/Br)CCC=N | C#N.CC/C(C)=C\Br | 427 ± 3 | +35 ± 2
COC(=S)C(C=N)C(C)=O | C#N.CO/C(S)=C\C(C)=O | 174 ± 3 | +95 ± 3
C=NSC1=C(C)CSC1 | C#N.CC1CSCC1=S | 150 ± 3 | -5 ± 3
N=CC1=C(N)C(=O)C1Cl | C#N.NC1=CC(Cl)C1=O | 442 ± 9 | +73 ± 3